Computed reactions, easiest found (gas phase, no zero-point energy; reactants and products apart; closed-shell steps only; from a machine-learned potential)

Oc1nccs1
1. O=c1[nH]ccs1; barrier 42.0 ± 0.4 kcal/mol, reaction energy -7.9 ± 0.4 kcal/mol
2. O=C=N/C=C\S; barrier 66.5 ± 0.5 kcal/mol, reaction energy 11.8 ± 0.4 kcal/mol
3. C=C=NC(O)=S; barrier 93.5 ± 0.4 kcal/mol, reaction energy 35.0 ± 0.4 kcal/mol
CC1=NCC(C)S1
1. C=C=NCC(C)S; barrier 70.6 ± 0.5 kcal/mol, reaction energy 35.5 ± 0.5 kcal/mol
2. C=CC/N=C(/C)S; barrier 70.6 ± 0.5 kcal/mol, reaction energy 26.2 ± 0.5 kcal/mol
3. C=C1NCC(C)S1; barrier 71.3 ± 0.5 kcal/mol, reaction energy 12.7 ± 0.5 kcal/mol
4. CC/C=N\C(C)=S; barrier 72.7 ± 0.5 kcal/mol, reaction energy 18.8 ± 0.5 kcal/mol
5. CC1=[NH+][CH-]C(C)S1; barrier 76.8 ± 0.6 kcal/mol, reaction energy 43.2 ± 0.5 kcal/mol
6. C=CCNC(C)=S; barrier 80.1 ± 2.1 kcal/mol, reaction energy 15.5 ± 0.5 kcal/mol
7. CC1=NCCCS1; barrier 88.7 ± 0.5 kcal/mol, reaction energy 4.3 ± 0.5 kcal/mol
C=C1NC(C)CS1
1. CC1=NC(C)CS1; barrier 59.0 ± 0.5 kcal/mol, reaction energy -12.1 ± 0.5 kcal/mol
2. C=CCSC(C)=N; barrier 61.1 ± 0.5 kcal/mol, reaction energy 9.5 ± 0.5 kcal/mol
3. C=C=NC(C)CS; barrier 71.4 ± 0.5 kcal/mol, reaction energy 23.4 ± 0.5 kcal/mol
4. C=CCSC(=C)N; barrier 77.5 ± 0.5 kcal/mol, reaction energy 18.0 ± 0.5 kcal/mol
5. CC1CCC(=S)N1; barrier 79.8 ± 2.1 kcal/mol, reaction energy -17.7 ± 0.5 kcal/mol
6. C=C(/N=C\C)SC; barrier 86.6 ± 0.5 kcal/mol, reaction energy 17.9 ± 0.5 kcal/mol
7. C.C=C1N=CCS1; barrier 88.1 ± 2.1 kcal/mol, reaction energy 13.4 ± 0.5 kcal/mol
C=N[C@@H]1C[C@@]1(C)Cl
1. C=C(Cl)C/C=N/C; barrier 48.5 ± 0.5 kcal/mol, reaction energy -7.2 ± 0.5 kcal/mol
C=C(CC)CS/C(C)=C\C
1. C=C(CC)CC(C)C(C)=S; barrier 31.0 ± 0.7 kcal/mol, reaction energy -3.0 ± 0.7 kcal/mol
O=C=C[C@@H]1ON2C[Si@H]1S2
1. C=NOC(C=C=O)[SiH]=S; barrier 18.5 ± 2.1 kcal/mol, reaction energy -13.9 ± 0.6 kcal/mol
2. C=N[S+]=[SiH-].O=C=CC=O; barrier 25.7 ± 0.6 kcal/mol, reaction energy -10.6 ± 0.7 kcal/mol
O=NC(O)P(F)F
1. O/C=N/OP(F)F; barrier 24.0 ± 0.5 kcal/mol, reaction energy -39.7 ± 0.5 kcal/mol
2. [O-]/[N+](=C/O)P(F)F; barrier 31.9 ± 0.6 kcal/mol, reaction energy -5.7 ± 0.5 kcal/mol
3. [O-]/[NH+]=C(\O)P(F)F; barrier 37.2 ± 0.5 kcal/mol, reaction energy -12.0 ± 0.5 kcal/mol
4. N=O.O=CP(F)F; barrier 46.2 ± 0.5 kcal/mol, reaction energy 27.3 ± 0.5 kcal/mol
5. O/N=C(/O)P(F)F; barrier 55.5 ± 0.5 kcal/mol, reaction energy -16.0 ± 0.5 kcal/mol
6. F.O=NC1OP1F; barrier 61.7 ± 0.5 kcal/mol, reaction energy 30.1 ± 0.5 kcal/mol
C=C(N)C1C=N1.C=C(O)C(C)=S
1. C=C([NH2+]C/C(O)=C(\C)[S-])C1C=N1; barrier 18.7 ± 0.8 kcal/mol, reaction energy 15.3 ± 0.8 kcal/mol
2. C=C(N)C1C=[N+]1C/C(O)=C(/C)[S-]; barrier 30.6 ± 0.8 kcal/mol, reaction energy 29.4 ± 2.2 kcal/mol